Dissociation, calculated (electronic energies, gas phase; products in contact; closed-shell steps only)

(barrier, reaction energy; kcal/mol)
- NC1(Br)C=CNCO1 → [Br-].[NH2+]=C1C=CNCO1: 4.0 ± 0.6, -5.6 ± 0.6
- CCCCC(N)(N)Cl → CCCCC(N)=[NH2+].[Cl-]: 6.1 ± 0.6, -11.2 ± 0.6
- C=C(C)[C@H](C)O[C@H](N)Br → C=C(C)C(C)OC=[NH2+].[Br-]: 8.7 ± 0.7, 3.1 ± 0.7
- NCC(Cl)(CO)NN → NC/C(CO)=[NH+]\N.[Cl-]: 18.2 ± 0.6, 7.4 ± 0.6
- C=C(C(=N)N)N(ON)C(C)O → C=C([N-]C(C)O)C(=N)N.[NH2+]=O: 18.2 ± 2.1, 12.6 ± 2.2
- N=C([O-])Cc1ccc(N)cc1 → N=C=O.[CH2-]c1ccc(N)cc1: 45.4 ± 0.8, 30.2 ± 0.8
- CNCOC(C)(Cl)SN → CNC/[O+]=C(\C)Cl.N[S-]: 60.1 ± 2.1, 58.8 ± 2.1
- C=C(/C=C\N)SN → C=C=CC=[NH2+].N[S-]: 63.1 ± 2.1, 61.1 ± 2.1